Computed reactions and barriers (gas phase, electronic energies; products apart; closed-shell steps only; machine-learned potential)

reactant: C1=[CH:1][C:3]2=[CH:2]C1CO2
product: C1=[CH:1][C@@H:2]2[C@H]1CO[C:3]2
bonds: broken C1-C3; formed C1-C2
barrier: 18 ± 8 kJ/mol
reaction energy: -100 ± 8 kJ/mol

reactant: C1=C[CH:1]2C=C1O[CH2:2]2
product: c1c[cH:1]c[c-]1[O+]=[CH2:2]
bonds: broken C1-C2
barrier: 111 ± 8 kJ/mol
reaction energy: -175 ± 8 kJ/mol

reactant: C1=CC2[CH:1]=C1[O:2][CH2:3]2
product: C1=C[C@H]2[C@@H:1](C1=[O:2])[CH2:3]2
bonds: broken O2-C3; formed C1-C3
barrier: 117 ± 9 kJ/mol
reaction energy: -380 ± 8 kJ/mol

reactant: C[C@H:1]1C=C[C@@H:2](N)[CH2:3][CH2:4]1
product: C/[CH:1]=C/C=[CH:2]/N.[CH2:3]=[CH2:4]
bonds: broken C1-C4, C2-C3
barrier: 258 ± 2 kJ/mol
reaction energy: 162 ± 2 kJ/mol

reactant: C[C@H]1C=[CH:1][C@@H]([NH2:2])CC1
product: C[C@H]1C=[C-:1][C@@H]([NH3+:2])CC1
bonds: broken C1-H3; formed N2-H3
barrier: 306 ± 2 kJ/mol
reaction energy: 302 ± 2 kJ/mol

reactant: C[C@H]1C=C[C@@H:1]([NH2:2])[CH2:3]C1
product: CC1C=C[CH:1]=[CH:3]C1.[NH3:2]
bonds: broken C1-N2, C3-H4; formed N2-H4
barrier: 310 ± 2 kJ/mol
reaction energy: 54 ± 2 kJ/mol

reactant: C[C@@H]1CC[C@H]([NH2:3])[CH:2]=[CH:1]1
product: C[C@@H]1CC[C@H]2[C@@H:2]([CH2:1]1)[NH:3]2
bonds: broken N3-H4; formed C1-H4, C2-N3
barrier: 329 ± 2 kJ/mol
reaction energy: 44 ± 2 kJ/mol

reactant: N[C@H]1CC[C@@H]([CH3:1])[CH:2]=[CH:3]1
product: N[C@H]1CC[C@H]2[CH2:1][C@@H:3]1[CH2:2]2
bonds: broken C1-H4; formed C1-C3, C2-H4
barrier: 349 ± 9 kJ/mol
reaction energy: 41 ± 2 kJ/mol

reactant: C[C@H]1[CH:1]=C[C@@H:2](N)[CH2:3][CH2:4]1
product: CC([CH2:1]/C=[CH:2]/N)[CH:4]=[CH2:3]
bonds: broken C2-C3, C4-H5; formed C1-H5
barrier: 358 ± 2 kJ/mol
reaction energy: 79 ± 2 kJ/mol